Isomers, calculated energies in kJ/mol (gas phase, electronic energies; best shapes found; from a machine-learned potential, ±3 kJ/mol)

CNC1CCN=C(C)C1=O < CC(=N)N(C)CCC=C=O < CN1CC[C@H]2N[C@]1(C)C2=O < CNCCC1N=C(C)C1=O < CN1CC[C@H]2N3[C@]1(C)[C@@]23O < C=NCCC1NC(C)=C1O < C=CN(C)C1(C)NC=C1O < CN1CC[C-]2[NH+]3C2(O)C13C
0, 51, 69, 93, 160, 166, 192, 358

CN[C@H]1SCO[C@@H]1Cl < CN/C(=C\Cl)SCO < C/N=C/C(Cl)OCS < CN/C=C(\Cl)OCS < C[NH2+]C1SCO[C-]1Cl
0, 36, 57, 79, 245

CC/C(C(C)=O)=C(\C)N < CC(=O)C1(C(C)N)CC1 < C=C/C(=C(/C)O)C(C)N < C=C(O)C1(C(C)N)CC1
0, 78, 108, 137

C[C@H]1[C@H]2CC(=O)P[C@@H]1CN2 < CC1=CC[C@]2(O)NC[C@H]1P2 < CC1=CCC(=O)PC1CN ≈ CC1=C(CN)PC(=O)CC1 < C[C@H]1[C@H](CN)P2C(=O)C[C@@H]12 < C/C=C(/C)C(CN)P=C=O < CC(=C/CC(O)=P)/C=C/N
0, 17, 30, 30, 73, 74, 113

CC(=O)C1(F)S/C1=C/F < CC(=O)C(F)(S)C#CF < CC1(S)OC(F)=C=C1F < C[C@]1(O)S[C@@]1(F)C#CF
0, 102, 108, 123

O=C1CC2COS(=O)C2(F)O1 < O=C1C[C@H]2COOS[C@@]2(F)O1 < O=C(F)CC1COOSC1=O < OC1=C[C@H]2COOS[C@@]2(F)O1
0, 238, 245, 342

CC1=C[SiH](O)C=C1O < CC1=C(O)[C@H]2[C@@H]1[Si@@H]2O < C[C@H]1C(O)=C[C@@H]1[Si-]=[OH+]
0, 194, 203

CO[C@H]1C[C@@H](S)[C@H](F)CS1 < CO/C=C/[C@@H](S)[C@H](F)CS < CO[C@@H](C)SC[C@@H](F)C=S < COCC[C@@H](S)[C@H](F)C=S
0, 85, 92, 98

N#CCc1cc(=O)cco1 < N#CC=C=CC(=O)/C=C\O < N#C/C=C1\OC[C@H]2C(=O)[C@@H]12 < O=c1ccoc(C2C=N2)c1 < N#CCC1=C=C(O)C=CO1
0, 117, 164, 169, 181

CC(=O)c1cc(=O)cco1 < O=CCc1cc(=O)cco1 < O=C/C=C1\CC(=O)C=CO1 < O=c1ccoc(C2CO2)c1
0, 22, 59, 115